Calculated reactions, lowest barriers found (gas phase, no zero-point energy; products apart; closed-shell steps only; from a machine-learned potential)

product, reaction energy, barrier (kJ/mol)

# CO/C=C/C(F)(OC)ON
COC=C=C(OC)ON.F	156 ± 3	194 ± 3  (loss of hydrogen fluoride)
C=O.COC/C=C(/F)ON	114 ± 3	236 ± 3  (loss of formaldehyde)
C=O.COC/C=C(\F)ON	113 ± 3	245 ± 3  (loss of formaldehyde)
COC/C=C(\F)OC.N=O	160 ± 3	256 ± 3
CO.COC=C=C(F)ON	193 ± 3	340 ± 3  (loss of methanol)

* * *

# C=NOC(=S)PC
C#N.CPC(=O)S	-135 ± 2	110 ± 2  (loss of hydrogen cyanide)
C=[N+]=[PH](C)C(=O)[S-]	-149 ± 2	124 ± 9  ([1,3] shift of a group)
C=NSC(=O)PC	-128 ± 2	124 ± 9  ([1,3] shift of a group)
C=[NH+]O/C([S-])=P/C	109 ± 2	161 ± 2  ([1,4] hydrogen shift)
C=NO/C(S)=P\C	42 ± 2	171 ± 2  ([1,3] hydrogen shift)
CN1OC(=S)P1C	-16 ± 2	220 ± 2